Loss of ethane, calculated barrier and reaction energy (electronic energies, gas phase; products apart; closed-shell steps only; from a machine-learned potential)

(barrier, reaction energy; kJ/mol)
CCC(=N)S → CC.N=C=S: 325 ± 2, +22 ± 1
CC[Si](C)(NC)OC → C/N=[Si](/C)OC.CC: 326 ± 2, +200 ± 2
CCC(N)(N)C/C(C)=C\Cl → C/C(=C/Cl)CC(=N)N.CC: 368 ± 3, +33 ± 3
C=C1CC[Si@H](S)C[C@@]1(N)CC → C=C1CC[SiH](S)CC1=N.CC: 432 ± 3, +64 ± 3
CCO/C=C(\C=O)CC → CC.CCC(=C=O)C=O: 289 ± 2, +13 ± 2
CCC(N)C(C)(C)N → CC.CC(C)(N)C=N: 423 ± 2, +69 ± 2
CCCNC(C)(F)COC → C=NC(C)(F)COC.CC: 443 ± 3, +87 ± 3
CC[C@](C)(O)C[C@H](C)F → CC.CC(=O)CC(C)F: 361 ± 3, +39 ± 3
CC[Si](C)(NC)OC → C=[Si](NC)OC.CC: 373 ± 2, +224 ± 2
CCCPC(C#CS)OCC → C=PC(C#CS)OCC.CC: 375 ± 9, +97 ± 3